Calculated reactions, lowest barriers found (gas phase, no zero-point energy; products apart, ions in contact; closed-shell steps only; machine-learned potential)

reaction, barrier, reaction energy (kcal/mol)
CN1SC(C)(O)C=C1F -> C/C(O)=C\C(F)=[N+](\C)[S-] | 22.7 ± 0.6 | 8.1 ± 0.6
CN1SC(C)(O)C=C1F -> C/C(O)=C/C(F)=[N+](/C)[S-] | 25.1 ± 0.6 | 0.3 ± 0.7
CN1SC(C)(O)C=C1F -> CC(=O)C/C(F)=[N+](/C)[S-] | 48.8 ± 0.6 | 1.3 ± 0.7
CN1SC(C)(O)C=C1F -> C/N=C(F)/C=C(/O)SC | 70.5 ± 0.6 | -2.9 ± 0.6
CC1=CP(Br)NCN1 -> CC1=[NH+]CNP=C1.[Br-] | 23.2 ± 0.6 | 20.4 ± 0.6
CC1=CP(Br)NCN1 -> C=N.CC(=N)/C=P\Br | 50.8 ± 0.6 | 51.4 ± 0.6
CC1=CP(Br)NCN1 -> CC1=CP(Br)[NH2+]C[N-]1 | 56.5 ± 0.6 | 29.6 ± 0.6
CC1=CP(Br)NCN1 -> CC1=CP(Br)[N-]C[NH2+]1 | 57.5 ± 0.6 | 41.0 ± 0.6
CC1=CP(Br)NCN1 -> C=NP(Br)/C=C(/C)N | 66.6 ± 0.6 | 15.9 ± 0.6
C=C=C=C1C=CCN1 -> C=C=CC1=NCC=C1 | 50.7 ± 0.6 | -15.7 ± 0.6
C=C=C=C1C=CCN1 -> C=C=Cc1ccc[nH]1 | 70.7 ± 0.6 | -29.2 ± 0.6
C=C=C=C1C=CCN1 -> CC#CC1=C=CCN1 | 73.8 ± 0.6 | 40.2 ± 0.6
CB/C=C(\C)C(=O)CC -> CBC1OC(CC)=C1C | 55.4 ± 0.6 | 27.4 ± 0.6
CB/C=C(\C)C(=O)CC -> C=C.CBCC(C)=C=O | 67.1 ± 0.6 | 36.3 ± 0.6
CB/C=C(\C)C(=O)CC -> CB/C=C(C)/C(O)=C/C | 73.3 ± 0.6 | 8.4 ± 0.6
C[C@]1(S)CC[C@@H]1CO -> CCC(CO)C(C)=S | 65.1 ± 0.6 | -7.8 ± 0.6
C[C@]1(S)CC[C@@H]1CO -> CC(=S)CCCCO | 66.0 ± 0.6 | -5.9 ± 0.6
CO/N=C1/COCC1C -> C[OH+][N-]C1=C(C)COC1 | 66.1 ± 0.6 | 64.4 ± 0.6
CO/N=C1/COCC1C -> C=C(C)/C(CO)=N\OC | 79.1 ± 0.6 | 7.5 ± 0.6
CO/N=C1/COCC1C -> CO/N=C(/C=O)C(C)C | 86.2 ± 2.1 | -4.7 ± 0.6
Br/C=C/SC1CCO1 -> C1=COC1.S=CCBr | 49.3 ± 0.6 | 29.2 ± 0.6
Br/C=C/SC1CCO1 -> C=CS/C=C/Br.C=O | 53.7 ± 0.6 | 13.2 ± 0.6
Br/C=C/SC1CCO1 -> C=C.O=CS/C=C/Br | 60.8 ± 0.6 | 1.6 ± 0.6
Br/C=C/SC1CCO1 -> OC/C=C/S/C=C/Br | 87.7 ± 0.6 | -6.6 ± 0.6
CN=C=C(F)C1CCC1 -> C1=CCC1.CNC#CF | 72.0 ± 0.6 | 57.6 ± 0.6
CN=C=C(F)C1CCC1 -> CN=C=C=C1CCC1.F | 72.8 ± 0.7 | 16.1 ± 0.6
CN=C=C(F)C1CCC1 -> C=NC#CC1CCC1.F | 80.3 ± 0.7 | 15.0 ± 0.6